Computed reactant, transition state and product (gas phase, no zero-point energy; machine-learned potential, ±0.02 eV)

O/N=C(/S)CC1C[OH+]1 → C1OC1CC1=N[SH+]1.O (loss of water)

Start (Å)
C -0.1 -0.6 1.4
C -0.9 -0.3 0.2
N 1.1 -1.2 1.3
O 1.4 -1.4 -0.1
S -0.5 -0.2 3.0
C -0.4 1.0 -0.4
C -0.0 1.0 -1.9
O 1.1 0.9 -0.9
H -1.9 -0.1 0.5
H -0.9 -1.1 -0.5
H 2.3 -1.9 -0.1
H 1.4 -0.0 -0.7
H -1.8 -0.2 2.8
H -0.6 1.9 0.1
H 0.0 2.0 -2.4
H -0.1 0.2 -2.5

Saddle point (Å), 0.52 eV above the start
C -0.3 -0.5 1.3
C -1.0 -0.0 0.1
N 0.8 -1.1 1.6
O 1.4 -1.6 -0.2
S -0.6 -0.2 3.0
C -0.3 1.2 -0.5
C -0.0 1.3 -1.9
O 1.0 0.9 -1.0
H -2.0 0.2 0.3
H -1.0 -0.9 -0.6
H 2.3 -1.9 0.0
H 1.6 -0.7 -0.6
H -1.4 -1.2 3.2
H -0.4 2.1 0.1
H 0.1 2.2 -2.4
H -0.3 0.4 -2.6

Product (Å), 0.15 eV from the start
C -0.2 -0.7 1.3
C -1.1 -0.3 0.1
N 0.5 -1.5 1.9
O 1.5 -1.5 -1.2
S 0.4 0.2 2.8
C -0.8 1.1 -0.2
C -0.1 1.5 -1.4
O 0.6 1.5 -0.1
H -2.1 -0.5 0.4
H -0.7 -1.0 -0.7
H 1.7 -2.3 -1.6
H 2.3 -1.0 -1.2
H -0.6 -0.2 3.6
H -1.5 1.8 0.2
H -0.2 2.5 -1.8
H 0.3 0.7 -2.1

Changing bonds at start, saddle and product (Å; atoms numbered as listed): N3–O4 1.44, 1.94, 3.17; O8–H12 1.04, 1.73, 3.15; N3–S5 2.56, 2.21, 1.85; O4–H12 1.48, 0.99, 0.96